Calculated reaction energies (gas phase, no zero-point energy; relative to separate molecules; products apart, ions in contact; closed-shell steps only)

Reactions of C=CC/C=C\C=N\CN
1. C=CC/C=C\C=N.C=N; ΔE 0.93 ± 0.03 eV
2. C#C.C=CC/C=N/CN; ΔE 1.80 ± 0.03 eV  (loss of acetylene)
3. C=C/C=C/C/C=N/CN; ΔE -0.10 ± 0.03 eV  ([1,3] hydrogen shift)
Reactions of C/C=C(/F)OC(C)SN=N
1. C/C=[S+]\C(C)C(=O)F.[N-]=N; ΔE 0.84 ± 0.09 eV
2. CC#COC(C)SN=N.F; ΔE 1.65 ± 0.03 eV  (loss of hydrogen fluoride)
Reactions of C=C/C=N\C#CC
1. CC1=C=NC=CC1; ΔE 0.30 ± 0.02 eV  (ring closure (ring of 6))
2. C/C=C1/C=CC=N1; ΔE -1.81 ± 0.02 eV
3. C=C[C]NC#CC; ΔE 1.79 ± 0.02 eV  ([1,2] hydrogen shift)
Reactions of BP1CCC1(C)F
1. CC1(F)BPCC1; ΔE -0.77 ± 0.02 eV
2. CC1(F)CCBP1; ΔE -0.94 ± 0.02 eV
3. BP1CCC1=C.F; ΔE 0.67 ± 0.02 eV  (loss of hydrogen fluoride)
4. BP1CC=C1C.F; ΔE 0.55 ± 0.02 eV  (loss of hydrogen fluoride)
5. BPCCC(=C)F; ΔE 0.19 ± 0.02 eV
Reactions of CC(C)(C)C(CO)C(C)(C)F
1. C=C(C)C(CO)C(C)(C)C.F; ΔE 0.57 ± 0.03 eV  (loss of hydrogen fluoride)
2. CC(C)=C(CO)C(C)(C)C.F; ΔE 0.80 ± 0.03 eV  (loss of hydrogen fluoride)
3. C=C(C(C)(C)C)C(C)(C)F.O; ΔE 0.39 ± 0.03 eV  (loss of water)
4. C=O.CC(C)(C)CC(C)(C)F; ΔE 0.66 ± 0.03 eV  (loss of formaldehyde)
5. C.CC(C)(C)[C@H]1[C@H](O)[C@@]1(C)F; ΔE 1.12 ± 0.03 eV  (loss of methane)
6. C.CC(C)=C(CO)C(C)(C)F; ΔE 0.75 ± 0.03 eV  (loss of methane)
7. C=C(C)C.CC(C)(F)CCO; ΔE 0.66 ± 0.03 eV
8. C=C(C)F.CC(C)(C)CCO; ΔE 0.90 ± 0.03 eV
Reactions of O=C1C=CC(=O)O1.[CH2-][S+](C)C
1. C[S+](C)CC(C=C=O)C(=O)[O-]; ΔE -0.75 ± 0.03 eV
Reactions of CC(=O)N/C=C\C=N
1. CC(=O)/N=C/C=C\N; ΔE 0.23 ± 0.02 eV  ([1,5] hydrogen shift)
2. C.N=C/C=C\N=C=O; ΔE 1.02 ± 0.02 eV  (loss of methane)
3. C[C@H]1N=C[C@H](C=N)O1; ΔE 1.02 ± 0.02 eV
Reactions of O=[N+]([O-])OCc1cccc[nH+]1
1. O=NOCC1=[NH+][C@H]2O[C@H]2C=C1; ΔE 0.44 ± 0.03 eV
Reactions of CCC(N)(F)CCl
1. CC/C(N)=C/Cl.F; ΔE 0.71 ± 0.02 eV  (loss of hydrogen fluoride)
2. CCC(=N)CCl.F; ΔE 0.72 ± 0.02 eV  (loss of hydrogen fluoride)
3. C/C=C(\N)CCl.F; ΔE 0.75 ± 0.02 eV  (loss of hydrogen fluoride)
4. C/C=C(/N)CCl.F; ΔE 0.83 ± 0.02 eV  (loss of hydrogen fluoride)
5. CC/C(N)=C\Cl.F; ΔE 0.86 ± 0.02 eV  (loss of hydrogen fluoride)
6. CCCC(=N)F.Cl; ΔE 0.51 ± 0.02 eV  (loss of hydrogen chloride)
7. CCC([NH3+])(F)[CH-]Cl; ΔE 3.00 ± 0.02 eV  ([1,3] hydrogen shift)
8. C/C=C(\F)CCl.N; ΔE 1.08 ± 0.02 eV  (loss of ammonia)
9. CCC(=N)F.CCl; ΔE 0.80 ± 0.02 eV  (loss of chloromethane)
10. CC.N=C(F)CCl; ΔE 0.94 ± 0.02 eV  (loss of ethane)
Reactions of [SiH3]/C=C\C=N\c1ccncc1
1. C1=CN(c2ccncc2)[SiH2]C1; ΔE -1.51 ± 0.03 eV
2. [SiH2]=C/C=C\Nc1ccncc1; ΔE 0.68 ± 0.03 eV  ([1,5] hydrogen shift)
3. C1=C[SiH2]N(c2ccncc2)C1; ΔE -1.49 ± 0.03 eV
Reactions of C[C@H]1CC[C@H]1OC(O)=S
1. C[C@H]1CC[C@H]1OC(=O)S; ΔE -0.35 ± 0.03 eV  ([1,3] hydrogen shift)
2. C[C@H]1CC[C@H]1O.O=C=S; ΔE -0.28 ± 0.03 eV
3. C[C@H]1CC[C@H]1SC(=O)O; ΔE -0.66 ± 0.03 eV  ([1,3] shift of a group)
4. CC1C=CC1.OC(O)=S; ΔE 0.84 ± 0.03 eV
5. CC(C=O)CCC(O)=S; ΔE -0.49 ± 0.03 eV
Reactions of C=C/C=N/Cl
1. C=CC#N.Cl; ΔE -0.86 ± 0.02 eV  (loss of hydrogen chloride)